Hydrogen shift, calculated barrier and reaction energy (electronic energies, gas phase; closed-shell steps only; machine-learned potential)

(barrier, reaction energy; kcal/mol)
CC1PN(N)CCC1=S → C[C@H]1P=[N+](N)CC[C@H]1[S-]: 43 ± 2, +34 ± 2
C[BH-]1OC(=[NH2+])C1(C)[SiH3] → CB1O[C@H](N)[C@@]1(C)[SiH3]: 48 ± 1, -11 ± 1
COC1=C=NC=CC(Cl)C1 → COC1C#[N+][CH-]C=C(Cl)C1: 56 ± 1, +8 ± 1
C[C@H]1NCCC(=O)[C@@H]1F → CC1[NH2+]CCC([O-])=C1F: 61 ± 1, +50 ± 1
COC1=C(C)SCC1 → COC1=C(C)[SH+]C[CH-]1: 62 ± 1, +54 ± 1
CC1=C(F)OCN1 → CC1=[NH+][CH-]OC1F: 63 ± 1, +20 ± 1
CCCC1=C(C)NCO1 → CCCC1OC=[NH+][C-]1C: 66 ± 1, +37 ± 1
C=C1[NH+]=C(C)C([O-])=NO1 → C=C1N=C(C)C(=O)NO1: 69 ± 1, -30 ± 1
C[C@]12COB[C@@]1(C)C2 → C[C@]12C=[O+][BH2-][C@@]1(C)C2: 69 ± 1, +34 ± 1
CC1=C(C)C(=N)OCC1 → CC1=CC[OH+]C([NH-])=C1C: 75 ± 1, +62 ± 1
CC1=NC(=C=S)C(C)(F)C1 → CC1=C[C@](C)(F)[C@H](C#[S+])[N-]1: 77 ± 1, +53 ± 2
N=C1CC(F)N1 → [NH-]C1=CC(F)[NH2+]1: 83 ± 1, +41 ± 1